Hydrogen transfer between molecules, calculated barrier (gas phase, electronic energies; relative to separate molecules; from a machine-learned potential)

(barrier; kcal/mol)
C=CN(C)C.COCO → CC=[N+](C)C.COC[O-]: 28.1 ± 0.6
C1=CC2=CC2O1.CCP(S)ON → C1=[O+]C2CC2=C1.CCP([S-])ON: 20.0 ± 0.8
O=[O+][O-].OCS → O=[O+]O.OC[S-]: 18.2 ± 2.0
O=[O+][O-].OCS → OC=[SH+].[O-]OO: 20.4 ± 2.0
NCO.O=[O+][O-] → [NH2+]=CO.[O-]OO: 19.4 ± 2.0
NCOC=C=S.Nc1ncoc1N → N=C1N=COC1=[NH2+].NCO/C=C\[S-]: 37.6 ± 2.2
C=CC(=O)COC(C)=O.[CH2-][S+](C)C → C=CC(=O)COC(=C)[O-].C[S+](C)C: 15.6 ± 0.9
O=[O+][O-].OCc1cccs1 → O/C=C1/C=CC=[S+]1.[O-]OO: 19.6 ± 2.1
F.O=[N+]([O-])CO → O=[N+](O)CO.[F-]: 41.4 ± 0.5